Computed reactions and their energies (gas phase, electronic energies; products apart; closed-shell steps only; ±0.5 kcal/mol)

C#C[CH2:1][C:2](=O)[S:3]C>>C#C[CH:1]=[C:2]=O.C[SH:3]
broken C1–H4, C2–S3; formed S3–H4
ΔE 32.6 kcal/mol

C#C[CH2:1]C(SC)=[O:2]>>C#C/[CH:1]=C(\SC)[OH:2]
broken C1–H3; formed O2–H3
ΔE 14.6 kcal/mol

CSC([CH2:1][C:3]#[CH:4])=[O:2]>>CSc1[cH:1][cH:3][cH:4][o:2]1
broken C1–H5; formed O2–C4, C3–H5
ΔE -21.7 kcal/mol

CS[C:2](=O)[CH2:1]C#[CH:3]>>CS[C:2](=O)[CH:3]=C=[CH2:1]
broken C1–C2; formed C2–C3
ΔE -4.8 kcal/mol

CS[C:2]([CH2:1]C#[CH:4])=[O:3]>>CS[CH:2]1[CH:1]=C=[CH:4][O:3]1
broken C1–H5; formed C2–H5, O3–C4
ΔE 49.4 kcal/mol

CC/C(=C(\F)C(C)=[O:2])[SH:1]>>CCC(/C(F)=C(/C)[OH:2])=[S:1]
broken S1–H3; formed O2–H3
ΔE -0.5 kcal/mol